Calculated barriers (gas phase, no zero-point energy; relative to separate molecules; closed-shell steps only)

C=C[C@]1(C)OCC[C@@H]1[SiH3]
* C[C@H]1[C@@H]2C[C@H]([SiH3])[C@@]1(C)O2, Ea = 66.0 ± 2.1 kcal/mol
* C=C=C(C)C([SiH3])CCO, Ea = 73.6 ± 0.6 kcal/mol
* C=C[C@H]([SiH3])[C@@](C)(O)C=C, Ea = 86.7 ± 0.6 kcal/mol

* * *

C=CC(C)(C=C)OC
* C=C/C(C)=C/C.C=O, Ea = 44.4 ± 0.3 kcal/mol  (loss of formaldehyde)
* C=C/C(C)=C\C.C=O, Ea = 44.6 ± 0.3 kcal/mol  (loss of formaldehyde)
* CO[C@@]1(C)[C@H]2CC[C@H]21, Ea = 58.7 ± 0.3 kcal/mol
* CO[C@]1(C)[C@H]2CC[C@H]21, Ea = 62.4 ± 2.0 kcal/mol
* C=CC(=C)C=C.CO, Ea = 63.8 ± 0.3 kcal/mol  (loss of methanol)
* C#C.C/C=C(\C)OC, Ea = 69.7 ± 0.3 kcal/mol  (loss of acetylene)

* * *

BrCCC1CC1.CC(=N)N=S
* CC(=N)N=S1CC(CCBr)C1, Ea = 26.9 ± 2.2 kcal/mol
* C/C(N)=N/S[C@H]1C[C@H]1CCBr, Ea = 28.9 ± 2.1 kcal/mol  (addition)

* * *

C/N=C(/Cl)OC.NOC(O)F
* C/N=C(/Cl)NOC(O)F.CO, Ea = 54.7 ± 0.8 kcal/mol

* * *

OCC=C=C1C=CC=[O+]1
* [OH+]=C/C=C/c1ccco1, Ea = 36.4 ± 0.4 kcal/mol  ([1,3] hydrogen shift)
* C#Cc1ccc[o+]1CO, Ea = 39.4 ± 0.4 kcal/mol  (shift of a group)
* [OH+]=CC=C=C1CC=CO1, Ea = 58.9 ± 0.4 kcal/mol  ([1,5] hydrogen shift)
* C1=CC2=[O+]C=CC2OC1, Ea = 83.4 ± 0.4 kcal/mol

* * *

CNC1CC1=C=C=O
* C=C(C#C[O-])/C=[NH+]/C, Ea = 8.6 ± 0.6 kcal/mol  (ring opening)
* C=C(C=C=C=O)NC, Ea = 48.6 ± 0.6 kcal/mol

* * *

CC(C)SC=O.NOCC(O)O
* CC(C)S.NOCC(O)OC=O, Ea = 42.0 ± 0.8 kcal/mol
* CC(C)S[C@H](O)O[C@H](O)CON, Ea = 45.4 ± 0.8 kcal/mol  (addition)

* * *

C=C(C=S)C(N)=O
* NC(=O)C1=CSC1, Ea = 30.7 ± 0.5 kcal/mol  (ring closure (ring of 4))
* C=C(C=S)C(=N)O, Ea = 48.6 ± 0.5 kcal/mol  ([1,3] hydrogen shift)
* NCC(=C=O)C=S, Ea = 53.7 ± 0.5 kcal/mol  ([1,3] shift of a group)
* C=C=CS.N=C=O, Ea = 61.1 ± 0.5 kcal/mol  (loss of isocyanic acid)
* CC1(C=S)NC1=O, Ea = 75.5 ± 2.1 kcal/mol